Computed reactant, transition state and product (electronic energies, gas phase; ±0.6 kcal/mol)

C=C(C)C(=N)N=C=NC → C=C(C)C#N.CN=C=N

18
reactant, positions in Å
C -2.388 0.977 -0.124
C -1.111 0.996 -0.513
C -0.133 2.049 -0.078
C -0.631 -0.064 -1.440
N -1.354 -0.484 -2.395
N 0.683 -0.563 -1.232
C 1.194 -0.747 -0.128
N 1.827 -0.857 0.897
C 1.963 -2.011 1.766
H -2.773 1.738 0.541
H -3.059 0.208 -0.474
H -0.641 2.806 0.515
H 0.320 2.533 -0.944
H 0.678 1.636 0.521
H -0.856 -1.212 -2.904
H 1.653 -1.734 2.770
H 1.365 -2.854 1.423
H 3.010 -2.300 1.798

18
transition state, 57.5 kcal/mol above the reactant
C -2.684 0.993 -0.069
C -1.471 1.175 -0.614
C -0.431 2.141 -0.136
C -1.116 0.354 -1.720
N -0.961 -0.194 -2.760
N 0.566 -0.989 -1.017
C 1.423 -1.121 -0.172
N 2.328 -1.151 0.679
C 2.277 -2.108 1.774
H -2.990 1.588 0.780
H -3.371 0.255 -0.452
H -0.830 2.735 0.682
H -0.122 2.806 -0.940
H 0.448 1.595 0.206
H -0.146 -0.905 -2.457
H 1.894 -1.625 2.674
H 1.647 -2.971 1.549
H 3.285 -2.457 1.988

18
product, -0.1 kcal/mol relative to the reactant
C -3.441 1.402 -0.552
C -2.125 1.420 -0.789
C -1.137 2.310 -0.095
C -1.582 0.524 -1.775
N -1.093 -0.189 -2.546
N 1.008 -0.506 -0.127
C 2.012 -1.108 0.251
N 3.052 -1.542 0.700
C 3.212 -2.738 1.507
H -3.869 2.060 0.189
H -4.099 0.733 -1.086
H -1.641 2.907 0.661
H -0.661 2.978 -0.812
H -0.354 1.713 0.370
H 0.649 -0.719 -1.049
H 3.578 -2.452 2.490
H 2.281 -3.293 1.618
H 3.957 -3.379 1.044

Bond lengths, start to saddle to product (Å; atoms in order): C4-N6 1.42, 2.27, 3.24; N5-H15 1.02, 1.12, 2.36; N6-H15 2.36, 1.61, 1.01


C[C@@H]1[C@@H](N)[C@@H]2CO[C@H]1C2 → CC1=C[C@@H]2CO[C@H]1C2.N (loss of ammonia)

22
reactant, positions in Å
C -0.785 -1.684 -1.267
C -0.845 -0.658 -0.150
C 0.080 -0.968 1.035
C 0.203 0.386 1.721
C 0.755 1.045 0.451
C 1.900 0.089 0.133
O 1.404 -1.201 0.535
C -0.367 0.765 -0.560
N -1.453 1.731 -0.403
H 0.235 -1.791 -1.633
H -1.119 -2.662 -0.921
H -1.422 -1.387 -2.102
H -1.868 -0.576 0.226
H -0.207 -1.826 1.637
H 0.909 0.373 2.550
H -0.749 0.808 2.026
H 1.051 2.090 0.519
H 2.149 0.065 -0.930
H 2.801 0.317 0.705
H 0.038 0.747 -1.579
H -2.260 1.432 -0.936
H -1.179 2.632 -0.773

22
transition state, 72.1 kcal/mol above the reactant
C -0.838 -1.826 -1.174
C -0.783 -0.724 -0.139
C 0.145 -0.976 1.020
C 0.288 0.397 1.673
C 0.780 1.034 0.364
C 1.941 0.074 0.047
O 1.528 -1.191 0.557
C -0.317 0.642 -0.621
N -1.611 1.474 -0.427
H 0.154 -2.103 -1.556
H -1.281 -2.728 -0.750
H -1.457 -1.545 -2.029
H -2.040 0.536 0.035
H -0.100 -1.818 1.659
H 1.046 0.423 2.454
H -0.652 0.795 2.050
H 1.074 2.083 0.380
H 2.133 0.009 -1.028
H 2.859 0.386 0.550
H -0.022 0.752 -1.666
H -2.056 1.746 -1.300
H -1.518 2.283 0.182

22
product, 18.1 kcal/mol relative to the reactant
C -0.795 -2.477 -1.052
C -0.259 -1.316 -0.291
C 0.632 -1.431 0.932
C 0.324 -0.134 1.668
C 0.611 0.702 0.405
C 2.043 0.194 0.124
O 1.992 -1.198 0.474
C -0.265 -0.010 -0.600
N -1.746 3.200 -0.657
H 0.024 -3.105 -1.406
H -1.434 -3.102 -0.426
H -1.372 -2.148 -1.916
H -2.127 2.360 -0.240
H 0.621 -2.369 1.477
H 1.015 0.054 2.490
H -0.710 -0.056 1.997
H 0.512 1.781 0.462
H 2.326 0.299 -0.923
H 2.781 0.689 0.755
H -0.678 0.450 -1.486
H -2.289 3.385 -1.489
H -1.932 3.957 -0.014

Bond lengths, start to saddle to product (Å; atoms in order): C2-H13 1.09, 1.79, 4.12; C8-N9 1.46, 1.55, 3.53; N9-H13 2.43, 1.13, 1.01